Isomers, calculated energies in kJ/mol (electronic energies, gas phase; best shapes found)

isomer,energy
C=CC1=CCCC(N)S1,0
C=CC(=S)CC/C=C/N,75 ± 3
C=C/C(S)=C/C/C=C/N,82 ± 3
C=CC(=S)[C@@H]1CC[C@@H]1N,98 ± 3
C=C=C(S)[C@@H]1C[C@@H]1CN,183 ± 3

isomer,energy
C[C@@H]1C(=N)CC[C@H](O)CC1=O,0
CC(=O)C(C)C(=N)CCC=O,28 ± 3
CCC(=N)C(C)C(=O)CC=O,40 ± 3
C[C@@H]1C(=N)CC[C@H](O)C=C1O,56 ± 3
C=C(O)C(C)C(=N)CCC=O,69 ± 3
C=C(O)C(C)C(=N)C/C=C\O,99 ± 3
C[C@@H]1C(=[NH2+])CC[C@H](O)C=C1[O-],149 ± 3

isomer,energy
CCC(OC)OC=O,0
CO[C@@H]1CC[C@H](O)O1,12 ± 1
COC(O)CCC=O,35 ± 1
COCC(O)CC=O,67 ± 1

isomer,energy
O=[N+]([O-])C1CCCCC1,0
O=NOC1CCCCC1,10 ± 3
[O-][N+](O)=C1CCCCC1,54 ± 3
[O-]/[N+]1=C\CCCCCO1,165 ± 3